Calculated start, saddle point and product (gas phase, electronic energies; ±0.7 kcal/mol)

CC#C[C@@]1(C)O[C@@H]2S[C@@H]21 → CC#C/C(C)=C/SC=O

17
reactant, positions in Å
C -1.535 1.926 2.288
C -0.805 1.102 1.329
C -0.201 0.404 0.553
C 0.531 -0.421 -0.401
C 1.990 -0.060 -0.491
O 0.328 -1.850 -0.085
C -0.472 -2.000 -1.232
S 0.462 -1.843 -2.788
C -0.295 -0.615 -1.696
H -1.831 1.329 3.148
H -0.916 2.748 2.639
H -2.433 2.342 1.836
H 2.460 -0.207 0.480
H 2.479 -0.690 -1.229
H 2.091 0.987 -0.772
H -1.328 -2.653 -1.193
H -1.020 0.085 -2.078

17
transition state, 32 kcal/mol above the reactant
C -1.451 2.080 2.292
C -0.737 1.294 1.304
C -0.133 0.626 0.489
C 0.508 -0.158 -0.470
C 1.967 -0.222 -0.525
O -0.008 -2.184 0.159
C -0.574 -2.028 -0.939
S 0.565 -1.356 -3.030
C -0.323 -0.734 -1.600
H -1.716 1.437 3.130
H -0.828 2.889 2.666
H -2.366 2.490 1.872
H 2.423 -0.078 0.448
H 2.255 -1.140 -1.043
H 2.270 0.583 -1.207
H -1.157 -2.812 -1.423
H -1.186 -0.104 -1.819

17
product, -27 kcal/mol relative to the reactant
C -1.675 2.703 1.977
C -0.965 1.758 1.124
C -0.393 0.970 0.407
C 0.322 0.033 -0.405
C 1.638 -0.445 0.134
O 0.829 -4.051 -1.958
C 0.402 -2.980 -1.628
S 0.486 -1.538 -2.664
C -0.220 -0.349 -1.579
H -2.032 2.209 2.877
H -1.021 3.521 2.275
H -2.532 3.122 1.454
H 2.218 0.409 0.481
H 1.484 -1.100 0.993
H 2.205 -0.982 -0.621
H -0.084 -2.776 -0.660
H -1.158 0.081 -1.901

Changing bonds at start, saddle and product (Å; atoms numbered as listed): C4–O6 1.48, 2.18, 4.40; C7–C9 1.47, 1.48, 2.70


C=C(CC=N)N(C)C(C)=O → C/N=C(/C)CC=N.C=C=O (loss of ketene)

22
reactant, positions in Å
C 0.500 -1.093 -1.663
C -0.180 -0.630 -0.615
C -0.611 -1.511 0.529
C 0.032 -1.092 1.824
N 0.743 -1.814 2.592
N -0.547 0.736 -0.501
C -1.962 1.034 -0.329
C 0.343 1.784 -0.415
C 1.818 1.474 -0.467
O -0.058 2.927 -0.285
H 0.813 -2.125 -1.700
H 0.773 -0.446 -2.484
H -1.697 -1.445 0.644
H -0.364 -2.550 0.311
H -0.126 -0.056 2.126
H 0.828 -2.760 2.217
H -2.546 0.329 -0.915
H -2.143 2.045 -0.679
H -2.266 0.975 0.717
H 2.144 1.364 -1.499
H 2.332 2.324 -0.030
H 2.077 0.563 0.067

22
transition state, 55 kcal/mol above the reactant
C 1.276 -0.818 -0.928
C -0.029 -0.485 -0.475
C -0.810 -1.491 0.331
C -0.412 -1.380 1.787
N 0.052 -2.310 2.517
N -0.459 0.783 -0.537
C -1.822 1.125 -0.126
C 0.459 1.946 -0.492
C 1.739 1.761 -1.070
O 0.042 2.888 0.171
H 1.636 -1.776 -0.566
H 1.459 -0.689 -1.989
H -1.881 -1.325 0.243
H -0.595 -2.496 -0.028
H -0.525 -0.395 2.239
H 0.123 -3.181 1.990
H -2.519 0.435 -0.592
H -2.018 2.137 -0.458
H -1.936 1.105 0.957
H 1.801 1.377 -2.078
H 2.431 2.558 -0.832
H 1.893 0.269 -0.623

22
product, 29 kcal/mol relative to the reactant
C 1.401 -1.066 -0.545
C -0.013 -0.639 -0.289
C -0.912 -1.708 0.307
C -0.713 -1.778 1.798
N -0.256 -2.759 2.464
N -0.355 0.557 -0.554
C -1.722 0.990 -0.295
C 1.090 3.127 -0.329
C 1.660 2.969 -1.501
O 0.598 3.299 0.708
H 1.836 -1.500 0.356
H 1.428 -1.835 -1.320
H -1.958 -1.491 0.088
H -0.664 -2.675 -0.133
H -0.969 -0.877 2.354
H -0.046 -3.542 1.843
H -2.379 0.654 -1.099
H -1.742 2.076 -0.278
H -2.122 0.629 0.653
H 1.413 2.090 -2.067
H 2.334 3.728 -1.859
H 1.998 -0.214 -0.860

Bond lengths, start to saddle to product (Å; atoms in order): N6–C8 1.38, 1.48, 2.96; C9–H22 1.09, 1.56, 3.27; C1–H22 2.87, 1.29, 1.09